Computed reactions and barriers (gas phase, no zero-point energy; reactants and products apart; closed-shell steps only)

reactant: N[CH:1]1N=C(F)C#[PH:2]1
product: N/[CH:1]=N/C(F)=C=[PH:2]
bonds: broken C1–P2
barrier: 1 ± 1 kcal/mol
reaction energy: -34 ± 1 kcal/mol

reactant: N[CH:1]1N=C(F)C#[PH:2]1
product: N/[CH:1]=N\C(F)=C=[PH:2]
bonds: broken C1–P2
barrier: 10 ± 1 kcal/mol
reaction energy: -33 ± 1 kcal/mol

reactant: NC1N=C(F)[C:2]#[PH:1]1
product: NC1N=C(F)[CH:2]=[P:1]1
bonds: broken P1–H3; formed C2–H3
barrier: 15 ± 1 kcal/mol
reaction energy: -64 ± 1 kcal/mol

reactant: FC1=NC([NH2:1])[PH:2]#C1
product: FC1=C=[P:2]C([NH3+:1])[N-]1
bonds: broken P2–H3; formed N1–H3
barrier: 29 ± 1 kcal/mol
reaction energy: 2 ± 1 kcal/mol


reactant: N[C@@H]1C=C=C(Cl)S[C@@:1]12N[CH2:2]2
product: NC1C=C=C(Cl)S/[C:1]1=[NH+]\[CH2-:2]
bonds: broken C1–C2
barrier: 43 ± 1 kcal/mol
reaction energy: 12 ± 1 kcal/mol

reactant: N[C@@H]1C=[C:1]=C(Cl)[S:2][C@:3]12CN2
product: N[C@@H]1C=[C:1](C(Cl)=[S:2])[C@:3]12CN2
bonds: broken S2–C3; formed C1–C3
barrier: 50 ± 1 kcal/mol
reaction energy: -17 ± 1 kcal/mol

reactant: N[C@@H]1C=[C:1]=C(Cl)[S:2][C@:3]12[CH2:4][NH:5]2
product: NC1C=[C:1](C(Cl)=[S:2])[CH2:4][C:3]1=[NH:5]
bonds: broken S2–C3, C4–N5; formed C1–C4
barrier: 58 ± 1 kcal/mol
reaction energy: -59 ± 1 kcal/mol

reactant: N[C@@H:1]1C=C=C(Cl)S[C@:2]12C[NH:3]2
product: N[C:1]1=[C:2](C[NH2:3])SC(Cl)=C=C1
bonds: broken C1–H4, C2–N3; formed N3–H4
barrier: 63 ± 1 kcal/mol
reaction energy: -25 ± 1 kcal/mol


reactant: CC[B:1](CC)[OH:2].[SiH3][SiH:3]1C=[CH:4]1
product: CC[B-:1]1(CC)[OH+:2][SiH:3]([SiH3])C=[CH:4]1
bonds: broken Si3–C4; formed B1–C4, O2–Si3
barrier: 9 ± 1 kcal/mol
reaction energy: -38 ± 1 kcal/mol

reactant: CCB(CC)[OH:1].[SiH3][SiH:2]1C=C1
product: CCB(CC)[O:1][Si:2]1([SiH3])C=C1.[H:3][H:4]
bonds: broken O1–H3, Si2–H4; formed O1–Si2, H3–H4
barrier: 34 ± 1 kcal/mol
reaction energy: -19 ± 1 kcal/mol

reactant: CC[B:1](O)[CH2:2]C.[SiH3][SiH:3]1C=C1
product: CC[BH:1]O.C[CH2:2][Si:3]1([SiH3])C=C1
bonds: broken B1–C2, Si3–H4; formed B1–H4, C2–Si3
barrier: 36 ± 1 kcal/mol
reaction energy: 0 ± 1 kcal/mol

reactant: CCB(O)C[CH3:1].[SiH3][SiH:2]1C=[CH:3]1
product: CCB(O)C[CH2:1][SiH:2]([SiH3])C=[CH2:3]
bonds: broken C1–H4, Si2–C3; formed C1–Si2, H4–C3
barrier: 59 ± 1 kcal/mol
reaction energy: -43 ± 1 kcal/mol

reactant: CCB(CC)[OH:1].[SiH3][SiH]1[CH:2]=[CH:3]1
product: CCB(CC)[O:1][C@@H:3]1[Si@@H]([SiH3])[CH2:2]1
bonds: broken O1–H4; formed O1–C3, H4–C2
barrier: 63 ± 1 kcal/mol
reaction energy: -15 ± 1 kcal/mol


reactant: N#CC(=[O:1])[NH:2]CP
product: N#C/C([OH:1])=[N:2]\CP
bonds: broken N2–H3; formed O1–H3
barrier: 47 ± 1 kcal/mol
reaction energy: 11 ± 1 kcal/mol

reactant: N#[C:1][C:2](=O)[NH:3]CP
product: N#[CH:1].O=[C:2]=[N:3]CP
bonds: broken C1–C2, N3–H4; formed C1–H4
barrier: 64 ± 1 kcal/mol
reaction energy: 15 ± 1 kcal/mol

reactant: O=C(NC[PH2:3])[C:2]#[N:1]
product: O=C1NC[PH:3][C:2]1=[NH:1]
bonds: broken P3–H4; formed N1–H4, C2–P3
barrier: 75 ± 1 kcal/mol
reaction energy: -10 ± 1 kcal/mol

reactant: O=C(C#[N:1])NC[PH2:2]
product: [O-]C1=C=[NH+:1][PH:2]CN1
bonds: broken P2–H3; formed N1–P2, N1–H3
barrier: 83 ± 2 kcal/mol
reaction energy: 30 ± 1 kcal/mol


reactant: CN1CS[NH:1][CH:2]([F:3])C1
product: CN1CS[N:1]=[CH:2]C1.[FH:3]
bonds: broken N1–H4, C2–F3; formed F3–H4
barrier: 45 ± 1 kcal/mol
reaction energy: 9 ± 1 kcal/mol

reactant: CN1CC(F)N[S:2][CH2:1]1
product: C[N+](CC(F)N[S-:2])=[CH2:1]
bonds: broken C1–S2
barrier: 47 ± 1 kcal/mol
reaction energy: 43 ± 1 kcal/mol

reactant: CN1CSN[CH:1]([F:2])[CH2:3]1
product: CN1CSN[CH:1]=[CH:3]1.[FH:2]
bonds: broken C1–F2, C3–H4; formed F2–H4
barrier: 52 ± 1 kcal/mol
reaction energy: 16 ± 1 kcal/mol

reactant: CN1CS[NH:1][CH:2](F)[CH2:3]1
product: CN(CS/[N:1]=[CH:2]\F)[CH3:3]
bonds: broken N1–H4, C2–C3; formed C3–H4
barrier: 107 ± 1 kcal/mol
reaction energy: 10 ± 1 kcal/mol


reactant: C/[CH:2]=C1/[O:3][B:4]1O.Cl[C@@H]1C[C@]1(Br)[SH:1]
product: C[CH2:2]C(=[O:3])[B:4](O)[S:1][C@@]1(Br)C[C@H]1Cl
bonds: broken S1–H5, O3–B4; formed S1–B4, H5–C2
barrier: 27 ± 1 kcal/mol
reaction energy: -40 ± 1 kcal/mol


reactant: CC[C@@]12C[PH:1][C@@H:2]1[CH2:3]2
product: CCC1([CH3:3])C[P:1]=[CH:2]1
bonds: broken P1–H4, C2–C3; formed C3–H4
barrier: 67 ± 1 kcal/mol
reaction energy: -8 ± 1 kcal/mol


reactant: C/N=[C:2](/C(=C\C=[CH2:1])CO)[Cl:3]
product: CN=[C:2]=C(/C=C\[CH2:1][Cl:3])CO
bonds: broken C2–Cl3; formed C1–Cl3
barrier: 37 ± 1 kcal/mol
reaction energy: 13 ± 1 kcal/mol

reactant: C/[N:4]=[C:3](Cl)/[C:2](=C\C=[CH2:1])CO
product: C[N:4]1[C@:2]2(CO)C=C[CH2:1][C@@:3]21Cl
bonds: formed C1–C3, C2–N4
barrier: 47 ± 2 kcal/mol
reaction energy: 10 ± 1 kcal/mol

reactant: C=[CH:1]/C=C(CO)\[C:2](=N\C)[Cl:3]
product: C=[C:1]=CC(CO)=[C:2]=NC.[ClH:3]
bonds: broken C1–H4, C2–Cl3; formed Cl3–H4
barrier: 55 ± 1 kcal/mol
reaction energy: 43 ± 1 kcal/mol

reactant: C/N=C(Cl)/C(=C\C=[CH2:1])[CH2:2][OH:3]
product: C/N=C(\Cl)C(/C=C/[CH2:1][OH:3])=[CH2:2]
bonds: broken C2–O3; formed C1–O3
barrier: 95 ± 1 kcal/mol
reaction energy: 2 ± 1 kcal/mol


reactant: C=[C:1]1[C@@H:2]([Cl:3])[C@@:4]1(CS)[OH:5]
product: C=[C:1]=[CH:2][C:4](CS)=[O:5].[ClH:3]
bonds: broken C1–C4, C2–Cl3, O5–H6; formed Cl3–H6
barrier: 36 ± 1 kcal/mol
reaction energy: -6 ± 1 kcal/mol

reactant: C=C1[C@H:1](Cl)[C@@:2]1(O)C[SH:3]
product: C=C([CH2:1]Cl)[C:2](=[OH+])C[S-:3]
bonds: broken C1–C2, S3–H4; formed C1–H4
barrier: 45 ± 1 kcal/mol
reaction energy: 20 ± 2 kcal/mol

reactant: O[C@:2]1([CH2:3][SH:4])C(=[CH2:1])[C@@H]1Cl
product: O[C:2]1=C([CH3:1])C1Cl.[CH2:3]=[S:4]
bonds: broken C2–C3, S4–H5; formed C1–H5
barrier: 52 ± 1 kcal/mol
reaction energy: 30 ± 1 kcal/mol


reactant: CC[CH:1]1C(C)=[C:2]1[C]O
product: CC/[CH:1]=C(/C)[C:2]#CO
bonds: broken C1–C2
barrier: 10 ± 1 kcal/mol
reaction energy: -49 ± 1 kcal/mol

reactant: CC[CH:1]1C(C)=[C:2]1[C][OH:3]
product: CC[CH2:1]C(C)=[C:2]=C=[O:3]
bonds: broken C1–C2, O3–H4; formed C1–H4
barrier: 28 ± 1 kcal/mol
reaction energy: -66 ± 1 kcal/mol

reactant: CCC1C([C][OH:2])=[C:1]1C
product: CC[C@@H]1C(=C=[O:2])[C@H:1]1C
bonds: broken O2–H3; formed C1–H3
barrier: 38 ± 1 kcal/mol
reaction energy: -62 ± 1 kcal/mol


reactant: C(/N=N\[NH2:2])=[CH2:1]
product: C(=N/N=[NH:2])/[CH3:1]
bonds: broken N2–H3; formed C1–H3
barrier: 32 ± 1 kcal/mol
reaction energy: -5 ± 1 kcal/mol

reactant: C(/N=N\[NH2:2])=[CH2:1]
product: C(=N\N=[NH:2])/[CH3:1]
bonds: broken N2–H3; formed C1–H3
barrier: 51 ± 1 kcal/mol
reaction energy: -7 ± 1 kcal/mol

reactant: C=[CH:1]/[N:2]=[N:3]\[NH2:4]
product: C=[CH:1][NH2:4].[N:2]#[N:3]
bonds: broken C1–N2, N3–N4; formed C1–N4
barrier: 58 ± 1 kcal/mol
reaction energy: -66 ± 1 kcal/mol

reactant: C=C/N=[N:1]\[NH2:2]
product: C=C[N-][NH+:1]=[NH:2]
bonds: broken N2–H3; formed N1–H3
barrier: 69 ± 1 kcal/mol
reaction energy: 9 ± 1 kcal/mol


reactant: C[C:2]#CC(F)=[CH2:1].FCOC[SH:3]
product: C[C:2](=C=C(F)[CH3:1])[S:3]COCF
bonds: broken S3–H4; formed C1–H4, C2–S3
barrier: 41 ± 1 kcal/mol
reaction energy: -23 ± 1 kcal/mol

reactant: CC#C[C:2](F)=[CH2:1].FCOC[SH:3]
product: CC#C[CH:2](F)[CH2:1][S:3]COCF
bonds: broken S3–H4; formed C1–S3, C2–H4
barrier: 59 ± 1 kcal/mol
reaction energy: -21 ± 1 kcal/mol